Isomers by computed energy, kcal/mol (gas phase, electronic energies; best shapes found; machine-learned potential, ±0.5 kcal/mol)

| isomer | energy |
|---|---|
| C[BH-]1CC(C)(F)C(S)=[S+]1 | 0 |
| BCC(F)(CC)C(=S)S | 24 |
| B[C@H](C)[C@@](C)(F)C(=S)S | 26 |

---

| isomer | energy |
|---|---|
| CC1C=C(O)C(C)(C)C1 | 0 |
| C/C=C/C(C)(C)C(C)=O | 6 |
| C=C(O)C(C)(C)/C=C/C | 18 |
| CCC1C=C(O)C1(C)C | 23 |
| C[C@H]1C[C@@]2(O)[C@@H]1C2(C)C | 33 |

---

| isomer | energy |
|---|---|
| C=C(F)C(S)Cl | 0 |
| F[C@]1(Cl)C[C@@H]1S | 9 |
| F[C@@]1(S)C[C@H]1Cl | 10 |

---

| isomer | energy |
|---|---|
| C[C@H]1C[C@@H]2S[C@]2(C(C)(C)N)S1 | 0 |
| CC(C)SC(=C=S)C(C)(C)N | 22 |
| CC(C)=[S+]/C(=C/[S-])C(C)(C)N | 45 |

---

| isomer | energy |
|---|---|
| CC1CC/C1=N\O | 0 |
| C=C(C)C(=C)NO | 6 |
| CC1=C(NO)CC1 | 14 |

---

| isomer | energy |
|---|---|
| C[C@H](N)C(C)(C)[C@H](C)O | 0 |
| C[C@@H]([C@H](C)N)C(C)(C)O | 2 |
| CC(O)C(C)(C)CCN | 5 |

---

| isomer | energy |
|---|---|
| N[SiH2]/C=C/C1=NCOCC1 | 0 |
| N[SiH2]C=C=C1CCOCN1 | 21 |
| C=NC(=C=C[SiH2]N)CCO | 29 |
| C1CC23N[SiH2]C[C-]2[NH+]3CO1 | 56 |
| N[SiH2]/C=[C-]\C1=CCOC[NH2+]1 | 72 |

---

| isomer | energy |
|---|---|
| CN1C=NC=NC1 | 0 |
| CN=C=N/C=N\C | 16 |
| C=N/C=N\C=N\C | 23 |

---

| isomer | energy |
|---|---|
| CC(C)C1(O)C=CCC1 | 0 |
| C=C[C@]1(O)CCC[C@@H]1C | 3 |
| C=CC(O)(C=C)C(C)C | 20 |
| C=C[C@]1(C(C)C)C[C@@H]1O | 27 |

---

| isomer | energy |
|---|---|
| N=CC(=O)SN | 0 |
| NC1NSC1=O | 5 |
| N=C=C(O)SN | 29 |
| NSC1(O)C=N1 | 37 |